Loss of hydrogen: 6 computed examples (electronic energies, gas phase; products apart; closed-shell steps only; from a machine-learned potential)

(barrier, reaction energy; kJ/mol)
CC(O)=C=CF → CC(=O)C#CF.[H][H]: 329 ± 2, 174 ± 2
OCC=C=C(O)Br → O=C(Br)C#CCO.[H][H]: 280 ± 2, 80 ± 2
COC[NH2+][BH2-]O → COCNBO.[H][H]: 170 ± 2, -38 ± 2
CC(CO)COC=O → CC(C=O)COC=O.[H][H]: 389 ± 2, 108 ± 1
[O-]C1=NC[NH+]=C1 → O=C1C=NC=N1.[H][H]: 242 ± 9, 58 ± 2
CC(O)=C=CF → C=C(O)C#CF.[H][H]: 347 ± 2, 218 ± 2